Isomers by computed energy, kcal/mol (electronic energies, gas phase; best shapes found)

CSCC(OC(C)=O)C(=O)[O-]  0.0
C=C([O-])OC(CSC)C(=O)O  15.1 ± 0.8
COC(=O)C(C[S-])OC(C)=O  19.7 ± 0.8
CSC/C(OC(C)=O)=C(/[O-])O  23.6 ± 0.8

C=C1OCC/C1=N/C#N  0.0
C#C/C(CCO)=N\C#N  29.9 ± 0.6
C1=NCC2=C(CCO2)N=1  40.4 ± 0.6
C=C1[OH+]CC=C1N=C=[N-]  62.4 ± 0.6
[C]1N=C2CCOC(=N1)C2  76.8 ± 0.7

CCC/C=C\C(F)C(=O)[O-]  0.0
O=C([O-])C(F)CC1CCC1  4.6 ± 0.7
[O-]/C(O)=C(\F)CC1CCC1  35.8 ± 0.7
[CH2-]C[C@H]1COC(=O)[C@@H](F)C1  59.4 ± 0.7
[CH2-]C[C@H]1COC(=O)[C@H](F)C1  59.6 ± 0.7
O=C1OCCC[CH-]CC1F  63.0 ± 0.7

CC1(O)CCB2ON21  0.0
CC(=O)CCB=NO  10.3 ± 2.1
C=C(O)CC/B=N/O  22.1 ± 2.1
CC1(O)CCB1N=O  37.7 ± 2.1